Computed reactions, easiest found (gas phase, no zero-point energy; products apart, ions in contact; closed-shell steps only)

reaction, reaction energy, barrier (kcal/mol)
C[C@H]1CCN[C@@H](S)N1C -> C[C@H]1CC[NH2+][C@@H]([S-])N1C | 15.2 ± 0.6 | 29.6 ± 0.6
C[C@H]1CCN[C@@H](S)N1C -> CNC(C)CCNC=S | -5.5 ± 0.6 | 33.5 ± 0.6
C[C@H]1CCN[C@@H](S)N1C -> CC1CCN[C-](S)[NH+]1C | 47.2 ± 0.6 | 74.5 ± 0.6
C[C@H]1CCN[C@@H](S)N1C -> CC(CCN)N(C)C=S | -5.0 ± 0.6 | 78.5 ± 2.1
C[C@H]1CCN[C@@H](S)N1C -> C[C@H]1[CH-]C[NH2+][C@@H](S)N1C | 71.9 ± 0.6 | 78.9 ± 0.6
CC1=CN(C)CCN1 -> CC1=C[NH+](C)C[CH-]N1 | 64.2 ± 0.6 | 76.7 ± 0.6
CC(C)=CC(C)(C)O -> C=C(C)C=C(C)C.O | 12.3 ± 0.3 | 64.2 ± 0.3
CC(C)=CC(C)(C)O -> CC(C)C1OC1(C)C | 7.9 ± 0.3 | 74.9 ± 0.3
CC(C)=CC(C)(C)O -> C=C(C)C.CC(C)=O | 8.4 ± 0.3 | 79.8 ± 0.3
CC(C)=CC(C)(C)O -> C.C=C(C)/C=C(/C)O | 13.2 ± 0.3 | 79.9 ± 0.3
CC(C)=CC(C)(C)O -> C.CC(=O)C=C(C)C | 4.2 ± 0.3 | 85.5 ± 0.3
CC(=O)OC(C)=[SH+] -> CC(=O)[SH+]C(C)=O | 15.4 ± 0.5 | 18.4 ± 0.5
CC(=O)OC(C)=[SH+] -> C=C(S)OC(C)=[OH+] | 17.1 ± 0.5 | 30.0 ± 0.5
CC(=O)OC(C)=[SH+] -> CC#[O+].CC(O)=S | 22.7 ± 0.5 | 42.3 ± 0.5